Calculated reaction energies (gas phase, electronic energies; from a machine-learned potential, ±0.4 kcal/mol)

Reactions of Br[C@H]1[C@H]2CS[C@@H]12
→ BrC1C=CCS1: ΔE = -29.6 kcal/mol